Calculated reactions, lowest barriers found (electronic energies, gas phase; reactants and products apart; closed-shell steps only; from a machine-learned potential)

{
 "reactant": "C1=CC2(CN2)N1.SCC1CS1",
 "reactions_kcal_mol": [
  {
   "product": "C1S[C@H]1CS[C@@H]1CN[C@]12CN2",
   "reaction_energy": -29.1,
   "barrier": 60.1,
   "error": 0.8,
   "type": "addition"
  }
 ]
}

---

{
 "reactant": "CCC/[O+]=C(\\O)Cc1ccc(OC)cc1",
 "reactions_kcal_mol": [
  {
   "product": "CCCO/C(O)=C/C1C=CC(=[O+]C)C=C1",
   "reaction_energy": 30.0,
   "barrier": 59.8,
   "error": 0.7,
   "type": "[1,2] hydrogen shift"
  }
 ]
}

---

{
 "reactant": "S=C1CN=CSN1",
 "reactions_kcal_mol": [
  {
   "product": "SC1=NSC=NC1",
   "reaction_energy": 0.4,
   "barrier": 31.7,
   "error": 0.5,
   "type": "[1,3] hydrogen shift"
  },
  {
   "product": "C=NC=S.N=C=S",
   "reaction_energy": 19.8,
   "barrier": 54.8,
   "error": 0.5,
   "type": "retro-[4+2] cycloaddition"
  },
  {
   "product": "SC1=CN=CSN1",
   "reaction_energy": 10.3,
   "barrier": 55.8,
   "error": 0.5,
   "type": "[1,3] hydrogen shift"
  },
  {
   "product": "N=C1CN(C=S)S1",
   "reaction_energy": 15.8,
   "barrier": 57.2,
   "error": 2.1,
   "type": "[3,3] sigmatropic shift"
  },
  {
   "product": "C=NCSN=C=S",
   "reaction_energy": 14.6,
   "barrier": 86.5,
   "error": 0.5
  }
 ]
}

---

{
 "reactant": "C=C(F)CS",
 "reactions_kcal_mol": [
  {
   "product": "CC1(F)CS1",
   "reaction_energy": -3.8,
   "barrier": 54.0,
   "error": 0.4
  },
  {
   "product": "C=C1CS1.F",
   "reaction_energy": 18.6,
   "barrier": 67.6,
   "error": 0.4,
   "type": "loss of hydrogen fluoride"
  },
  {
   "product": "C#CCS.F",
   "reaction_energy": 28.4,
   "barrier": 74.6,
   "error": 0.4,
   "type": "loss of hydrogen fluoride"
  },
  {
   "product": "C=C=CS.F",
   "reaction_energy": 26.2,
   "barrier": 75.0,
   "error": 0.4,
   "type": "loss of hydrogen fluoride"
  },
  {
   "product": "FC1(S)CC1",
   "reaction_energy": 9.3,
   "barrier": 76.2,
   "error": 2.0
  },
  {
   "product": "C/C(F)=C/S",
   "reaction_energy": -3.4,
   "barrier": 76.8,
   "error": 0.4,
   "type": "[1,3] hydrogen shift"
  }
 ]
}

---

{
 "reactant": "O=C(CCl)CC(=O)C(F)(F)F",
 "reactions_kcal_mol": [
  {
   "product": "O=C(/C=C(/O)CCl)C(F)(F)F",
   "reaction_energy": 1.9,
   "barrier": 59.2,
   "error": 0.8,
   "type": "[1,3] hydrogen shift"
  },
  {
   "product": "O=C(/C=C(\\O)CCl)C(F)(F)F",
   "reaction_energy": -4.1,
   "barrier": 60.4,
   "error": 0.8,
   "type": "[1,3] hydrogen shift"
  },
  {
   "product": "OC1(C(F)(F)F)C/C(=C\\Cl)O1",
   "reaction_energy": 18.4,
   "barrier": 65.3,
   "error": 0.8
  },
  {
   "product": "O=C(/C=C(\\O)C(F)(F)F)CCl",
   "reaction_energy": -4.3,
   "barrier": 65.9,
   "error": 0.8,
   "type": "[1,3] hydrogen shift"
  },
  {
   "product": "OC1(C(F)(F)F)C/C(=C/Cl)O1",
   "reaction_energy": 18.5,
   "barrier": 66.0,
   "error": 0.8
  },
  {
   "product": "O=C(/C=C(/O)C(F)(F)F)CCl",
   "reaction_energy": 8.3,
   "barrier": 66.2,
   "error": 0.8,
   "type": "[1,3] hydrogen shift"
  },
  {
   "product": "O=C(C/C(O)=C\\Cl)C(F)(F)F",
   "reaction_energy": 9.1,
   "barrier": 67.9,
   "error": 0.8,
   "type": "[1,3] hydrogen shift"
  },
  {
   "product": "O=C1COC(Cl)(C(F)(F)F)C1",
   "reaction_energy": -3.7,
   "barrier": 72.2,
   "error": 0.8
  },
  {
   "product": "CCl.O=C=CC(=O)C(F)(F)F",
   "reaction_energy": 19.2,
   "barrier": 89.2,
   "error": 0.8,
   "type": "loss of chloromethane"
  },
  {
   "product": "CC(=O)C(F)(F)F.O=C=CCl",
   "reaction_energy": 31.6,
   "barrier": 96.2,
   "error": 0.8
  }
 ]
}

---

{
 "reactant": "CC#CC(NCO)OC",
 "reactions_kcal_mol": [
  {
   "product": "C=O.CC#CC(N)OC",
   "reaction_energy": 18.9,
   "barrier": 45.9,
   "error": 0.6,
   "type": "loss of formaldehyde"
  },
  {
   "product": "CC=C=COC.N=CO",
   "reaction_energy": 8.3,
   "barrier": 53.5,
   "error": 0.6
  },
  {
   "product": "C=NC(C#CC)OC.O",
   "reaction_energy": 16.8,
   "barrier": 58.5,
   "error": 0.6,
   "type": "loss of water"
  },
  {
   "product": "C/C=C1/OCNC1OC",
   "reaction_energy": -22.1,
   "barrier": 68.2,
   "error": 0.6
  },
  {
   "product": "COC1C=C(C)OCN1",
   "reaction_energy": -30.5,
   "barrier": 82.4,
   "error": 0.6
  }
 ]
}

---

{
 "reactant": "C=C(C)ON1CCC1",
 "reactions_kcal_mol": [
  {
   "product": "C1=NCC1.CC(C)=O",
   "reaction_energy": -27.2,
   "barrier": 30.6,
   "error": 0.6,
   "type": "loss of acetone"
  },
  {
   "product": "CC(=O)CN1CCC1",
   "reaction_energy": -41.0,
   "barrier": 36.1,
   "error": 2.1,
   "type": "[1,3] shift of a group"
  },
  {
   "product": "C=NCCCC(C)=O",
   "reaction_energy": -53.8,
   "barrier": 62.7,
   "error": 2.1
  }
 ]
}

---

{
 "reactant": "CP([C@H](Cl)CN)[C@H](F)NCS",
 "reactions_kcal_mol": [
  {
   "product": "CP([C@H](Cl)CN)[C@H](F)[NH2+]C[S-]",
   "reaction_energy": 30.3,
   "barrier": 38.7,
   "error": 0.8,
   "type": "[1,3] hydrogen shift"
  },
  {
   "product": "C=N[C@@H](F)P(C)[C@H](Cl)CN.S",
   "reaction_energy": 18.3,
   "barrier": 54.5,
   "error": 0.8,
   "type": "loss of hydrogen sulfide"
  },
  {
   "product": "C=N.CP(CCl)C(F)NCS",
   "reaction_energy": 25.8,
   "barrier": 84.7,
   "error": 0.8
  }
 ]
}

---

{
 "reactant": "C=C=C1CC(=N)C1(C)Br",
 "reactions_kcal_mol": [
  {
   "product": "Br.C=C=C1CC(=N)C1=C",
   "reaction_energy": 20.2,
   "barrier": 45.8,
   "error": 2.1,
   "type": "loss of hydrogen bromide"
  },
  {
   "product": "C=C(Br)C(=N)CC#CC",
   "reaction_energy": -4.6,
   "barrier": 50.5,
   "error": 0.6
  },
  {
   "product": "C=C=C(C)C(C)(Br)C#N",
   "reaction_energy": -18.7,
   "barrier": 83.1,
   "error": 0.7
  },
  {
   "product": "C=CC(=C)C(C)(Br)C#N",
   "reaction_energy": -27.5,
   "barrier": 104.6,
   "error": 2.1
  }
 ]
}

---

{
 "reactant": "CC(C)C(=O)CC=O",
 "reactions_kcal_mol": [
  {
   "product": "CC(C)/C(O)=C/C=O",
   "reaction_energy": -4.8,
   "barrier": 58.0,
   "error": 0.3,
   "type": "[1,3] hydrogen shift"
  },
  {
   "product": "CC(C)/C(O)=C\\C=O",
   "reaction_energy": 4.5,
   "barrier": 58.2,
   "error": 0.3,
   "type": "[1,3] hydrogen shift"
  },
  {
   "product": "C=CO.CC(C)=C=O",
   "reaction_energy": 36.8,
   "barrier": 61.7,
   "error": 0.3
  },
  {
   "product": "CC(C)C(=O)/C=C/O",
   "reaction_energy": 3.5,
   "barrier": 62.1,
   "error": 0.3,
   "type": "[1,3] hydrogen shift"
  },
  {
   "product": "CC(C)C(=O)/C=C\\O",
   "reaction_energy": -5.2,
   "barrier": 62.8,
   "error": 0.3,
   "type": "[1,3] hydrogen shift"
  },
  {
   "product": "CC(C)=C1CC(O)O1",
   "reaction_energy": 19.4,
   "barrier": 62.9,
   "error": 0.3
  },
  {
   "product": "CC(C)=C(O)CC=O",
   "reaction_energy": 9.4,
   "barrier": 73.4,
   "error": 0.3,
   "type": "[1,3] hydrogen shift"
  },
  {
   "product": "C=CC.O=CCC=O",
   "reaction_energy": 32.4,
   "barrier": 84.2,
   "error": 0.4,
   "type": "loss of propene"
  },
  {
   "product": "CCC.O=C=CC=O",
   "reaction_energy": 22.1,
   "barrier": 84.7,
   "error": 0.3
  },
  {
   "product": "C.C=CC(=O)CC=O",
   "reaction_energy": 21.8,
   "barrier": 85.0,
   "error": 2.0,
   "type": "loss of methane"
  },
  {
   "product": "CC(C)=C=O.CC=O",
   "reaction_energy": 27.5,
   "barrier": 85.7,
   "error": 0.3,
   "type": "loss of acetaldehyde"
  }
 ]
}

---

{
 "reactant": "CC(=O)NC(=O)CC(N)=O",
 "reactions_kcal_mol": [
  {
   "product": "CC1=NC(=O)CC(N)(O)O1",
   "reaction_energy": 23.4,
   "barrier": 41.1,
   "error": 0.7
  },
  {
   "product": "C/C(O)=N\\C(=O)CC(N)=O",
   "reaction_energy": 11.9,
   "barrier": 44.8,
   "error": 0.7,
   "type": "[1,3] hydrogen shift"
  },
  {
   "product": "CC(=O)NC(=O)CC(=N)O",
   "reaction_energy": 16.9,
   "barrier": 49.5,
   "error": 0.7,
   "type": "[1,3] hydrogen shift"
  },
  {
   "product": "C=C(O)NC(C)=O.N=C=O",
   "reaction_energy": 31.9,
   "barrier": 52.0,
   "error": 0.7,
   "type": "loss of isocyanic acid"
  },
  {
   "product": "CC(=O)NC(=O)/C=C(/N)O",
   "reaction_energy": 10.7,
   "barrier": 66.9,
   "error": 0.7,
   "type": "[1,3] hydrogen shift"
  },
  {
   "product": "C.NC(=O)CC(=O)N=C=O",
   "reaction_energy": 20.7,
   "barrier": 89.2,
   "error": 0.7,
   "type": "loss of methane"
  },
  {
   "product": "CC(=O)NC(C)=O.N=C=O",
   "reaction_energy": 14.8,
   "barrier": 89.5,
   "error": 0.7,
   "type": "loss of isocyanic acid"
  }
 ]
}

---

{
 "reactant": "C/N=C/OC1=C=CCCC1=O",
 "reactions_kcal_mol": [
  {
   "product": "C/N=C/OC1=C[C@H]2C[C@H]2C1=O",
   "reaction_energy": -32.0,
   "barrier": 78.2,
   "error": 0.8
  }
 ]
}